Isomers, calculated energies in kcal/mol (gas phase, electronic energies; best shapes found; from a machine-learned potential, ±0.7 kcal/mol)

| isomer | energy |
|---|---|
| COc1ccc(C2=NOCC2)cc1 | 0.0 |
| C/C=C(\N=O)c1ccc(OC)cc1 | 26.1 |
| C=CC(N=O)c1ccc(OC)cc1 | 32.8 |

| isomer | energy |
|---|---|
| CC[C@@H](O)C(=O)N[C@@H](C)N | 0.0 |
| CC[C@@H](O)C(=O)N[C@H](C)N | 0.1 |
| CCOC(=N)[C@@H](O)[C@@H](C)N | 18.5 |
| CCO/C(CO)=N\C(C)N | 29.8 |
| CCO/C(=C\O)NC(C)N | 37.4 |